Calculated reactions, lowest barriers found (gas phase, no zero-point energy; relative to separate molecules; products apart, ions in contact; machine-learned potential)

From CN1NCC1(C)O

| product | barrier (kcal/mol) | reaction energy (kcal/mol) | kind |
|---|---|---|---|
| CNNCC(C)=O | 35.9 ± 0.5 | -11.8 ± 0.5 |  |

---

From C=C1NCN1C.CSCN=S

| product | barrier (kcal/mol) | reaction energy (kcal/mol) | kind |
|---|---|---|---|
| CS/C=N/SCC1NCN1C | 15.3 ± 0.8 | -40.0 ± 0.8 | addition |

---

From CC(N)(Cl)/C(F)=C(/C#N)CO

| product | barrier (kcal/mol) | reaction energy (kcal/mol) | kind |
|---|---|---|---|
| CC(=[NH2+])/C(F)=C(/C#N)CO.[Cl-] | 20.4 ± 0.8 | 7.0 ± 0.8 | dissociation |
| CC(=N)/C(F)=C(/C#N)CO.Cl | 30.4 ± 0.8 | 9.7 ± 0.8 | loss of hydrogen chloride |
| C=O.CC(N)(Cl)C(F)=C=C=N | 60.2 ± 0.8 | 56.5 ± 0.8 | loss of formaldehyde |
| C=O.CC(N)(Cl)/C(F)=C/C#N | 84.5 ± 0.8 | 16.6 ± 0.8 | loss of formaldehyde |
| C[C@](N)(Cl)[C@@H](F)[C@@]1(C#N)CO1 | 87.1 ± 0.8 | 12.8 ± 0.8 |  |

---

From C#CC(C)Br.ClC1=CCCC1

| product | barrier (kcal/mol) | reaction energy (kcal/mol) | kind |
|---|---|---|---|
| CC(Br)=C=C[C@H]1CCC[C@@H]1Cl | 29.1 ± 0.8 | -26.7 ± 0.8 | addition |
| CC(Br)=C=CC1(Cl)CCCC1 | 31.2 ± 0.8 | -28.0 ± 0.8 | addition |
| C=C([C@H](C)Br)[C@@]1(Cl)C=CCC1 | 36.5 ± 0.8 | -39.9 ± 0.8 | addition |
| C=C([C@H]1CC=C(Cl)C1)[C@@H](C)Br | 75.3 ± 2.1 | -39.9 ± 0.8 | addition |

---

From O=C/C=C\N1C=C1

| product | barrier (kcal/mol) | reaction energy (kcal/mol) | kind |
|---|---|---|---|
| C1=C[C@H]2[C@H]3[C@@H](O1)N32 | 20.4 ± 0.5 | -36.7 ± 0.5 |  |
| C1=COC=CN=C1 | 22.2 ± 0.6 | -57.4 ± 0.5 | [1,5] shift of a group |
| O=CC1C=CN=C1 | 22.3 ± 0.5 | -75.1 ± 0.5 | [1,3] shift of a group |
| O=C=C[C@H]1[C@H]2CN12 | 35.2 ± 0.6 | -27.8 ± 0.5 |  |

---

From FC=C=CS.N#COC1=CN(O)O1

| product | barrier (kcal/mol) | reaction energy (kcal/mol) | kind |
|---|---|---|---|
| N=C(OC1=CN(O)O1)C(F)C#CS | 32.3 ± 0.9 | -32.8 ± 0.9 | addition |

---

From C[Si@]1(O)C[C@@H]1S.FN1C2N=P21F

| product | barrier (kcal/mol) | reaction energy (kcal/mol) | kind |
|---|---|---|---|
| C[Si@]1(O)C[C@@H]1SP(F)N1C=N1.F | 22.1 ± 0.8 | -13.7 ± 0.8 |  |
| C[Si](O)(F)C(S)CP12=NC1N2F | 22.1 ± 0.9 | -63.3 ± 0.8 |  |
| C[Si](O)(F)CC=[SH+].FP12=NC1[N-]2 | 23.2 ± 2.2 | -64.2 ± 2.2 |  |
| C[Si@]1(O[C@H]2NP(F)N2F)C[C@@H]1S | 36.5 ± 0.8 | -18.9 ± 0.8 |  |

---

From CNC(F)CCl.N#CC1O[SiH2]1

| product | barrier (kcal/mol) | reaction energy (kcal/mol) | kind |
|---|---|---|---|
| CN(C(=N)[C@H]1O[SiH2]1)[C@H](F)CCl | 53.1 ± 0.8 | -13.0 ± 0.8 | addition |

---

From C=CC(=C)C(C)(C)NCF

| product | barrier (kcal/mol) | reaction energy (kcal/mol) | kind |
|---|---|---|---|
| C=CC(=C)C(C)(C)N=C.F | 42.7 ± 0.7 | 14.8 ± 0.7 | loss of hydrogen fluoride |
| C=CC1(C)N(CF)C1(C)C | 74.1 ± 2.1 | 13.2 ± 0.7 |  |
| C=CC(=C)C(=C)C.NCF | 79.5 ± 0.7 | 14.9 ± 0.7 |  |
| C=CC=C.CC(C)=NCF | 93.9 ± 0.7 | 18.6 ± 0.7 | loss of butadiene |

---

From CCC1(CN)CCC1=S

| product | barrier (kcal/mol) | reaction energy (kcal/mol) | kind |
|---|---|---|---|
| CC/C(=C\N)CCC=S | 45.1 ± 0.6 | -1.1 ± 0.6 |  |
| CC/C(=C/N)CCC=S | 50.9 ± 0.7 | -0.7 ± 0.6 |  |
| CCC1(CN)CC=C1S | 57.6 ± 0.6 | 7.0 ± 0.6 |  |
| C=N.CCC1CCC1=S | 95.7 ± 0.7 | 24.6 ± 0.6 |  |

---

From C[C@H](Br)[C@@](C)(CO)CS

| product | barrier (kcal/mol) | reaction energy (kcal/mol) | kind |
|---|---|---|---|
| Br.C=CC(C)(CO)CS | 53.5 ± 0.6 | 23.2 ± 0.7 | loss of hydrogen bromide |
| C[C@@H](CS)[C@@](C)(Br)CO | 53.7 ± 0.7 | -0.3 ± 0.6 |  |
| C=S.C[C@@H](CO)[C@H](C)Br | 79.8 ± 0.7 | 27.1 ± 0.6 |  |
| C=O.C[C@H](Br)[C@H](C)CS | 98.0 ± 0.6 | 20.2 ± 0.6 | loss of formaldehyde |

---

From CC(CBr)N=O.CNC=N

| product | barrier (kcal/mol) | reaction energy (kcal/mol) | kind |
|---|---|---|---|
| CNC(N)O/N=C(/C)CBr | 15.8 ± 0.7 | -28.2 ± 0.7 | addition |
| CNC(N)O/N=C(\C)CBr | 15.9 ± 0.7 | -28.5 ± 0.7 | addition |